Calculated reactions (gas phase, electronic energies; closed-shell steps only; machine-learned potential, ±0.7 kcal/mol)

{
  "reactant": "C=CCSC=C",
  "reactions_kcal_mol": [
    {
      "product": "C=CCCC=S",
      "barrier": 24,
      "type": "[3,3] sigmatropic shift"
    },
    {
      "product": "C=C=S.C=CC",
      "barrier": 46,
      "type": "loss of propene"
    },
    {
      "product": "C=CCC1CS1",
      "barrier": 47
    },
    {
      "product": "C=C=C.CC=S",
      "barrier": 60
    },
    {
      "product": "C1=CSCCC1",
      "barrier": 64
    }
  ]
}

* * *

{
  "reactant": "C=CC(COC)S/C=C/C(C)C",
  "reactions_kcal_mol": [
    {
      "product": "COC/C=C/CC(C=S)C(C)C",
      "barrier": 26,
      "type": "[3,3] sigmatropic shift"
    }
  ]
}

* * *

{
  "reactant": "C=CC([SiH3])S/C=C\\CCO",
  "reactions_kcal_mol": [
    {
      "product": "OCCC(C=S)C/C=C/[SiH3]",
      "barrier": 24,
      "type": "[3,3] sigmatropic shift"
    },
    {
      "product": "C/C=C/[SiH3].OCCC=C=S",
      "barrier": 46
    },
    {
      "product": "C=C[C@H]([SiH3])SC[C@@H]1CCO1",
      "barrier": 72
    },
    {
      "product": "C=C[C@H]([SiH3])S[C@@H]1CCCO1",
      "barrier": 81
    }
  ]
}

* * *

{
  "reactant": "C=CC(Cl)S/C=C/P(C)C",
  "reactions_kcal_mol": [
    {
      "product": "CP(C)C(C=S)C/C=C/Cl",
      "barrier": 32,
      "type": "[3,3] sigmatropic shift"
    },
    {
      "product": "CP(C)C(C=S)C/C=C\\Cl",
      "barrier": 32,
      "type": "[3,3] sigmatropic shift"
    },
    {
      "product": "CP(C)[C@H]1CC=CS[C@H]1Cl",
      "barrier": 55
    }
  ]
}

* * *

{
  "reactant": "C=CSC(Cl)C=C",
  "reactions_kcal_mol": [
    {
      "product": "S=CCC/C=C/Cl",
      "barrier": 31,
      "type": "[3,3] sigmatropic shift"
    },
    {
      "product": "C/C=C/Cl.C=C=S",
      "barrier": 46
    },
    {
      "product": "ClC1CCC=CS1",
      "barrier": 58
    },
    {
      "product": "C=C=CCl.CC=S",
      "barrier": 61
    },
    {
      "product": "ClC1=CCCCS1",
      "barrier": 63
    }
  ]
}

* * *

{
  "reactant": "C=CCS/C=C/CC(C)=O",
  "reactions_kcal_mol": [
    {
      "product": "C=CCC(C=S)CC(C)=O",
      "barrier": 25,
      "type": "[3,3] sigmatropic shift"
    },
    {
      "product": "C=CC.CC(=O)CC=C=S",
      "barrier": 46,
      "type": "loss of propene"
    },
    {
      "product": "C=CCS[C@H]1C=C[C@H](C)O1",
      "barrier": 63
    },
    {
      "product": "C=CCS/C=C/CC(=C)O",
      "barrier": 72,
      "type": "[1,3] hydrogen shift"
    },
    {
      "product": "C=CCSC/C=C/C(C)=O",
      "barrier": 76,
      "type": "[1,3] hydrogen shift"
    }
  ]
}

* * *

{
  "reactant": "C=CC(S/C=C/Cl)C(C)C",
  "reactions_kcal_mol": [
    {
      "product": "CC(C)/C=C/CC(Cl)C=S",
      "barrier": 23,
      "type": "[3,3] sigmatropic shift"
    },
    {
      "product": "C/C=C/C(C)C.S=C=CCl",
      "barrier": 45
    },
    {
      "product": "C=C=CC(C)C.S=CCCl",
      "barrier": 59
    },
    {
      "product": "C#CSC(C=C)C(C)C.Cl",
      "barrier": 75,
      "type": "loss of hydrogen chloride"
    }
  ]
}

* * *

{
  "reactant": "C=CC(CC(=O)O)S/C=C/CF",
  "reactions_kcal_mol": [
    {
      "product": "O=C(O)CC1=CCC(CF)CS1",
      "barrier": 63
    },
    {
      "product": "OC1(O)CC=C(S/C=C/CF)C1",
      "barrier": 70
    }
  ]
}